Computed reactions, easiest found (gas phase, no zero-point energy; products apart; ±0.7 kcal/mol)

C=C(C)O[C@@]1(OC)N[C@@H]1F

| product | reaction energy (kcal/mol) | barrier (kcal/mol) |
|---|---|---|
| CC(C)=O.COC1=NC1F | 6.4 | 39.3 |
| COC(=N)C(F)CC(C)=O | -44.1 | 56.1 |
| C=C(C)OC1(OC)C=N1.F | 21.6 | 66.4 |
| C=C(C)O/C(=N/CF)OC | -20.6 | 71.8 |
| C=C=C.CO[C@]1(O)N[C@@H]1F | 32.4 | 82.5 |